Calculated reactions, lowest barriers found (gas phase, electronic energies; reactants and products apart; closed-shell steps only)

# N#Cc1ccc(CBr)cc1
→ C=C1C=CC(Br)(C#N)C=C1: barrier 64.7 ± 2.2 kcal/mol, reaction energy 32.7 ± 0.7 kcal/mol

# BrP12=C3CC31O2.C/N=C1\NS1
→ C=N[C@]1([C@@]23C[C@@H]2P(Br)O3)NS1: barrier 10.5 ± 0.8 kcal/mol, reaction energy -86.6 ± 0.8 kcal/mol
→ CN(C1=NS1)[C@]12C[C@H]1OP2Br: barrier 12.5 ± 0.8 kcal/mol, reaction energy -78.5 ± 0.8 kcal/mol

# C#CCBr.FB(F)F
→ FB(F)/C=C(\F)CBr: barrier 32.2 ± 0.6 kcal/mol, reaction energy -1.0 ± 0.6 kcal/mol
→ F/C=C(/CBr)B(F)F: barrier 36.2 ± 0.6 kcal/mol, reaction energy 2.1 ± 0.6 kcal/mol
→ F.FB(F)C#CCBr: barrier 48.6 ± 0.6 kcal/mol, reaction energy 22.9 ± 0.6 kcal/mol